Computed activation energies (gas phase, electronic energies; machine-learned potential)

Reactions of C=CC(=C=CCC)SC

| product | barrier (kcal/mol) |
|---|---|
| CC/C=C1/CC=C1SC | 36.7 ± 0.6 |
| C/C=C(\C#CCC)SC | 47.5 ± 0.6 |
| C/C=C\C1=C(SC)C1C | 57.2 ± 0.8 |
| C/C=C/C1=C(SC)C1C | 60.0 ± 0.7 |
| C=C/C(=C/C=C/C)SC | 67.5 ± 0.6 |
| C=C/C(=C\C=C\C)SC | 67.7 ± 0.6 |

---

Reactions of CC1(C(O)O)CO1

| product | barrier (kcal/mol) |
|---|---|
| CC1(C=O)CO1.O | 45.6 ± 0.3 |
| CC(C=O)C(O)O | 60.0 ± 2.0 |
| C=C(CO)C(O)O | 60.4 ± 0.3 |
| CC(CO)=C(O)O | 69.2 ± 0.3 |
| CO[C@]1(C)O[C@@H]1O | 77.2 ± 0.3 |